Lowest calculated barriers found (electronic energies, gas phase; reactants and products apart; closed-shell steps only)

ClC1COON1

| product | barrier (kcal/mol) | reaction energy (kcal/mol) |
|---|---|---|
| O=[NH+]C(Cl)C[O-] | 13.1 ± 2.0 | +0.4 ± 2.1 |
| C=O.[O-]/[NH+]=C/Cl | 14.3 ± 2.1 | -16.1 ± 0.4 |
| N=O.O=CCCl | 49.0 ± 0.4 | -18.4 ± 0.4 |
| Cl.O=C/C=[NH+]\[O-] | 53.0 ± 0.4 | -35.5 ± 0.4 |

* * *

O=C1[C@@H](Cl)[C@H]2[Si@H](O)[C@@]12F

| product | barrier (kcal/mol) | reaction energy (kcal/mol) |
|---|---|---|
| O=C=C(F)[SiH](O)/C=C\Cl | 17.0 ± 0.6 | -12.6 ± 0.7 |
| O=C1C=C[C@@]1(F)[Si@@H](O)Cl | 30.1 ± 0.6 | -49.7 ± 0.6 |

* * *

C/C=C/C=C\C=O

| product | barrier (kcal/mol) | reaction energy (kcal/mol) |
|---|---|---|
| CC1C=CC=CO1 | 20.9 ± 0.3 | -2.0 ± 0.3 |
| CC/C=C\C=C=O | 33.6 ± 0.3 | +3.2 ± 0.3 |
| C[C@@H]1C=C[C@@H]1C=O | 38.4 ± 0.3 | +15.1 ± 0.3 |
| C[C@@H]1C=C[C@H]2O[C@@H]12 | 51.5 ± 0.3 | +10.6 ± 0.3 |
| C[C@@H]1[C@@H]2C=CO[C@H]12 | 56.9 ± 2.0 | +12.8 ± 0.3 |
| C/C=C/C=C=CO | 72.3 ± 0.3 | +24.2 ± 0.3 |

* * *

COC1CC(=O)C(Cl)(Cl)O1

| product | barrier (kcal/mol) | reaction energy (kcal/mol) |
|---|---|---|
| COC(Cl)CC(=O)C(=O)Cl | 33.7 ± 0.7 | -4.0 ± 0.7 |
| COC1C=C(O)C(Cl)(Cl)O1 | 79.0 ± 0.7 | +9.2 ± 0.7 |
| COC(Cl)(Cl)C(=O)CC=O | 83.8 ± 0.7 | +7.3 ± 0.7 |
| O[C@@]12CO[C@@H](C1)OC2(Cl)Cl | 87.3 ± 0.7 | -3.7 ± 0.7 |
| COC(C=C=O)OC(Cl)Cl | 91.4 ± 0.7 | +20.9 ± 0.7 |

* * *

COC(=S)CF.SN1CCNS1

| product | barrier (kcal/mol) | reaction energy (kcal/mol) |
|---|---|---|
| COC([S-])(CF)[NH+]1CCN(S)S1 | 15.2 ± 0.8 | +11.9 ± 0.8 |
| COC(CF)SSN1CCNS1 | 33.8 ± 0.8 | -17.7 ± 0.8 |

* * *

CC(O)N(S)CON

| product | barrier (kcal/mol) | reaction energy (kcal/mol) |
|---|---|---|
| CC=O.NOCNS | 52.7 ± 0.6 | +17.5 ± 0.6 |
| C=CN(S)CON.O | 68.5 ± 0.6 | +20.7 ± 0.6 |

* * *

C[C@@H]1O[C@@]1(N)O.NC(=S)C(=O)O

| product | barrier (kcal/mol) | reaction energy (kcal/mol) |
|---|---|---|
| C[C@@H]1O[C@]1(O)N[C@@](N)(S)C(=O)O | 36.5 ± 0.8 | -4.5 ± 0.8 |

* * *

CC/C=C1/NC=C1Cl

| product | barrier (kcal/mol) | reaction energy (kcal/mol) |
|---|---|---|
| CCC=C=C(Cl)C=N | 32.9 ± 0.6 | -7.4 ± 0.6 |
| CCCC1=NC=C1Cl | 69.6 ± 0.6 | +21.1 ± 0.6 |
| ClC1=CNC12CCC2 | 77.9 ± 2.1 | +3.4 ± 0.6 |
| ClC1=C(C2CC2)NC1 | 85.7 ± 0.6 | +4.5 ± 0.6 |